Lowest calculated barriers found (electronic energies, gas phase; relative to separate molecules; from a machine-learned potential)

From C=COCP.CS/C(C)=N/O
* CSC(C)(CCOCP)N=O, activation energy 46.3 ± 2.1 kcal/mol, ΔE = -2.1 ± 0.8 kcal/mol

* * *

From C=COCCC.CC(=S)N(C)F
* C=C(SCCOCCC)N(C)F, activation energy 37.2 ± 0.8 kcal/mol, ΔE = -5.9 ± 0.9 kcal/mol

* * *

From C#CPCC12N=S1N2
* C=C1NSN1C=C=P, activation energy 37.6 ± 0.6 kcal/mol, ΔE = 24.0 ± 0.6 kcal/mol
* C1#[PH]CC23N=S2N3C1, activation energy 65.5 ± 2.1 kcal/mol, ΔE = 30.5 ± 0.6 kcal/mol